Calculated reactions, lowest barriers found (gas phase, electronic energies; products apart; closed-shell steps only; ±0.6 kcal/mol)

**CC1(C)CC/C1=C(/O)Cl**

| product | barrier (kcal/mol) | reaction energy (kcal/mol) | kind |
|---|---|---|---|
| CC1(C)CCC1=C=O.Cl | 45 | 12 | loss of hydrogen chloride |

**N=C=C1C[C@H]2C[C@@H](C1)O2**

| product | barrier (kcal/mol) | reaction energy (kcal/mol) | kind |
|---|---|---|---|
| C=CCC(=C=N)CC=O | 60 | 1 |  |
| N=C=C1C=CCC(O)C1 | 65 | -18 |  |
| C1=N[C@@]12C[C@@H]1C[C@H](C2)O1 | 65 | 15 |  |
| N=C=C1C[C@H]2CC[C@@H]1O2 | 76 | -14 |  |